Calculated reactions (electronic energies, gas phase; relative to separate molecules; closed-shell steps only)

reactant: C1O[C@@H]1[C@H]1CO1.C=CC=C
product: C=CCC[C@@H](C=O)[C@@H]1CO1
barrier: 40 ± 1 kcal/mol

reactant: C1O[C@@H]1[C@H]1CO1.C=CC=C
product: C/C=C\C[C@@]1([C@H]2CO2)CO1
barrier: 53 ± 2 kcal/mol

reactant: C1O[C@@H]1[C@H]1CO1.C=CC=C
product: C/C=C\C[C@@H]1O[C@@H]1[C@H]1CO1
barrier: 55 ± 1 kcal/mol

reactant: C1O[C@@H]1[C@H]1CO1.C=CC=C
product: C1=CCO[C@@H]([C@@H]2CO2)CC1
barrier: 61 ± 2 kcal/mol

---

reactant: CC(O)CC1=CSC=C=C1
product: C#C/C=C(\C=S)CC(C)O
barrier: 20 ± 1 kcal/mol

reactant: CC(O)CC1=CSC=C=C1
product: C[C@@H]1CC2=CSC=C[C@H]2O1
barrier: 36 ± 1 kcal/mol

reactant: CC(O)CC1=CSC=C=C1
product: C=C1C=C=CSC1.CC=O
barrier: 50 ± 1 kcal/mol

reactant: CC(O)CC1=CSC=C=C1
product: CC(O)CC1=CC#CSC1
barrier: 67 ± 1 kcal/mol

reactant: CC(O)CC1=CSC=C=C1
product: C[C@@H]1C[C@H]2C=C=CS[C@@H]2O1
barrier: 78 ± 1 kcal/mol

---

reactant: CCC/C(CC(C)C)=C(/C)N
product: CCCC(CC(C)C)C(C)=N
barrier: 71 ± 1 kcal/mol

---

reactant: C=CC(=C)C.CC#CC1CO1
product: CC1=CCC(C2CO2)=C(C)C1
barrier: 25 ± 1 kcal/mol

reactant: C=CC(=C)C.CC#CC1CO1
product: C=CC(=C)C/C(C)=C/C1CO1
barrier: 36 ± 1 kcal/mol

reactant: C=CC(=C)C.CC#CC1CO1
product: C=C=C(C)C/C(C)=C/C1CO1
barrier: 42 ± 1 kcal/mol

---

reactant: CCC(N)/N=C(\O)OC(C)C
product: CCC(N)NC(=O)OC(C)C
barrier: 39 ± 1 kcal/mol

reactant: CCC(N)/N=C(\O)OC(C)C
product: C=CC.CCC(N)NC(=O)O
barrier: 52 ± 1 kcal/mol

reactant: CCC(N)/N=C(\O)OC(C)C
product: CC.CC(C)OC(=O)/N=C/N
barrier: 54 ± 1 kcal/mol

reactant: CCC(N)/N=C(\O)OC(C)C
product: CC(C)OC(=N)O.CCC=N
barrier: 67 ± 1 kcal/mol

reactant: CCC(N)/N=C(\O)OC(C)C
product: C/C=C/N=C(\O)OC(C)C.N
barrier: 77 ± 1 kcal/mol

reactant: CCC(N)/N=C(\O)OC(C)C
product: CC(C)O[C@@]1(O)CC[C@@H](N)N1
barrier: 90 ± 1 kcal/mol

---

reactant: C=CC(=C)OC.[SiH3]C1CO1
product: C/C=C(\C[SiH2]C1CO1)OC
barrier: 32 ± 1 kcal/mol

reactant: C=CC(=C)OC.[SiH3]C1CO1
product: C/C=C(/C[SiH2]C1CO1)OC
barrier: 49 ± 1 kcal/mol

reactant: C=CC(=C)OC.[SiH3]C1CO1
product: CO/C(C)=C\C[SiH2]C1CO1
barrier: 50 ± 1 kcal/mol

reactant: C=CC(=C)OC.[SiH3]C1CO1
product: C=C[C@@H](C[SiH2][C@@H]1CO1)OC
barrier: 51 ± 1 kcal/mol

reactant: C=CC(=C)OC.[SiH3]C1CO1
product: C=C[C@@]1(OC)C[C@@H]([SiH3])CO1
barrier: 56 ± 2 kcal/mol

reactant: C=CC(=C)OC.[SiH3]C1CO1
product: CO/C(C)=C/C[C@@H]1O[C@H]1[SiH3]
barrier: 58 ± 1 kcal/mol

reactant: C=CC(=C)OC.[SiH3]C1CO1
product: C/C=C(\C[C@@H]1O[C@H]1[SiH3])OC
barrier: 60 ± 1 kcal/mol

reactant: C=CC(=C)OC.[SiH3]C1CO1
product: COC1=CCC([SiH3])COC1
barrier: 60 ± 2 kcal/mol

---

reactant: C=CC(=C)C.O=CC1CO1
product: CC1=CCO[C@@H]([C@@H]2CO2)C1
barrier: 23 ± 1 kcal/mol

reactant: C=CC(=C)C.O=CC1CO1
product: C=CC(=C)C[C@@H](O)[C@H]1CO1
barrier: 29 ± 1 kcal/mol

---

reactant: CP(C)C.OB(O)C1CO1
product: C.CP(C)OB(O)C1CO1
barrier: 76 ± 1 kcal/mol